Calculated reactions, lowest barriers found (gas phase, electronic energies; relative to the pair in contact; products in contact; machine-learned potential, ±0.8 kcal/mol)

# C=[O+]C.C[Si](C)(Cl)CS

| product | barrier (kcal/mol) | reaction energy (kcal/mol) |
|---|---|---|
| C=O.C[SH+]C[Si](C)(C)Cl | 51.0 | -19.5 |
| C=[S+][SiH](C)C.COCCl | 63.7 | +31.3 |

---

# C=[O+]C.C[Si](C)(Cl)Cc1ccco1

| product | barrier (kcal/mol) | reaction energy (kcal/mol) |
|---|---|---|
| C=[O+][CH2-].C[Si](C)(Cl)CC1=[O+]CC=C1 | 36.5 | +31.1 |

---

# C=[O+]C.C[Si](C)(Cl)CC(F)(F)F

| product | barrier (kcal/mol) | reaction energy (kcal/mol) |
|---|---|---|
| COCCl.C[Si](C)(F)C[C+](F)F | 15.8 | -0.3 |
| COCF.C[Si](C)(Cl)C[C+](F)F | 17.2 | +9.6 |
| C=O.CF.C[Si](C)(Cl)C[C+](F)F | 57.1 | +17.1 |